Easiest reactions found, calculated (gas phase, no zero-point energy; reactants and products apart; closed-shell steps only)

product, barrier, reaction energy (kcal/mol)

C=NOCC(=C)CCCN
C=C(CCCN)CCN=O	38 ± 1	4 ± 1
C#N.C=C(CO)CCCN	58 ± 1	-25 ± 1
C=NOCC1CCCNC1	62 ± 1	-9 ± 1

NCC(F)SF.ONC/C=C/Br
ONC[C@@H](CBr)NC[C@H](F)SF	56 ± 1	-17 ± 1

C=CS(=O)(=O)CCCO
O=S1(O)=CCOCCC1	51 ± 1	37 ± 1
C=CCS(=O)(=O)C=C.O	69 ± 1	14 ± 1

C1=C[C@H]2C[C@@H]12.CCC#CN=O
CC[C@]1(C#[N+][O-])[C@@H]2[C@H]3C[C@H]3[C@@H]21	16 ± 1	-64 ± 1
CCC1=C=[N+]([O-])[C@@H]2[C@@H]3C[C@@H]3[C@H]12	20 ± 1	-37 ± 1
CC=C=C(N=O)[C@@H]1C[C@@H]2C[C@@H]21	26 ± 1	-52 ± 1
CC[C@@H](C#[N+][O-])[C@H]1[C@@H]2C=C[C@@H]21	36 ± 1	-54 ± 1

C=C1[C@@H](F)[C@@]1(C)N
C=CC(F)C(C)=N	55 ± 1	-28 ± 1

C=CS(=O)(=O)CCCC
O=S1(O)=CCCCCC1	79 ± 1	28 ± 1
CCC[C@@H]1[C@@H](C)S1(=O)=O	80 ± 2	12 ± 1
CC1CC=S(=O)(O)CC1	86 ± 1	23 ± 1
C=CC.C=CS(=C)(=O)O	90 ± 1	70 ± 1
O=S1(=O)CCCCCC1	94 ± 1	-19 ± 1
CCC1CC=S(=O)(O)C1	98 ± 1	26 ± 1